Calculated relative energies of isomers, kJ/mol (gas phase, electronic energies; best shapes found; ±2 kJ/mol)

isomer,energy
C[C@@H]1CCC(=O)[C@H]1F,0
C[C@@H]1CC=C(O)[C@H]1F,30
CC1CCC(O)=C1F,39
C=C[C@@H](C)[C@H](F)C=O,95
C=CCC/C(O)=C\F,136
CCC(C)C(F)=C=O,138

isomer,energy
CC(C)=C=C=NO,0
C=C(C)C#CNO,32
C=C(C)C1=CN1O,95

isomer,energy
C/C(=C\N=C/O[SiH2]O)CCl,0
CC(/C=N/C=O)(CCl)[SiH2]O,93
C[C@@]1([SiH2]O)[C@@H](Cl)[C@@H]1/N=C\O,143
C[C@@]1(CCl)[C@@H](/N=C\O)[Si@H]1O,177

isomer,energy
COC(/N=N/S)=C(/C)NO,0
C=C(NO)/C(=N\NS)OC,6
CO/C(NN=S)=C(/C)NO,21